Partners for CC(=O)CCC(=O)F: lowest computed barriers found (gas phase, no zero-point energy; reactants and products apart; closed-shell steps only; ±3 kJ/mol)

| partner | products | barrier (kJ/mol) | reaction energy (kJ/mol) |
|---|---|---|---|
| formic acid | CC(=O)CCC(O)(F)OC=O | 62 | -6 |
| dimethylamine | CC(=O)CCC(=O)N(C)C.F | 69 | -50 |
| methylamine | CNC(=O)CCC(C)=O.F | 74 | -51 |
| hydrazoic acid | CC(O)(CCC(=O)F)N=[N+]=[N-] | 88 | -36 |
| phosphaethene | CPO/C(C)=C\CC(=O)F | 102 | -90 |
| hydrogen bromide | CC(=O)CCC(=O)Br.F | 107 | 9 |
| 1-methoxybutadiene | CO[C@@H]1C=CC[C@](F)(CCC(C)=O)O1 | 112 | -68 |
| 1,3-butadiene | CC1(CCC(=O)F)CC=CCO1 | 137 | -81 |
| hydroxylamine | CC(O)(CCC(=O)F)NO | 141 | -51 |
| water | CC(=O)CCC(=O)O.F | 141 | -25 |
| hydrogen fluoride | CC(O)(F)CCC(=O)F | 156 | -39 |
| imidazole | C[C@@](O)(CCC(=O)F)[C@@H]1C=NC=N1 | 173 | 19 |
| boron trifluoride | C/C(CC=C=O)=[O+]/[B-](F)(F)F.F | 247 | 91 |